C=CC(=C)C with 13 partners: lowest computed barriers found (gas phase, no zero-point energy; relative to separate molecules; from a machine-learned potential)

ozone: C=C(C)C1COOO1, barrier 3.2 ± 0.3 kcal/mol, ΔE -52.8 ± 0.3 kcal/mol
dimethylborane: C=C(C)C(C)B(C)C, barrier 4.7 ± 0.6 kcal/mol, ΔE -29.2 ± 0.6 kcal/mol
nitrone: C=CC1(C)CCN(C)O1, barrier 12.6 ± 0.6 kcal/mol, ΔE -27.8 ± 0.7 kcal/mol
hydroxyborane: C=C(C)CCBO, barrier 16.6 ± 0.5 kcal/mol, ΔE -31.0 ± 0.5 kcal/mol
cyclopentadiene: C=C(C)[C@H]1C[C@H]2C=C[C@@H]1C2, barrier 17.8 ± 0.4 kcal/mol, ΔE -23.1 ± 0.4 kcal/mol
furan: C=C(C)[C@H]1C[C@H]2C=C[C@@H]1O2, barrier 24.2 ± 0.4 kcal/mol, ΔE -8.2 ± 0.4 kcal/mol
imidazole: C=C[C@]1(C)C[C@H]2N=C[C@@H]1N2, barrier 29.0 ± 0.7 kcal/mol, ΔE -0.9 ± 0.7 kcal/mol
boron trifluoride: C=CC(C)(F)CB(F)F, barrier 31.0 ± 0.6 kcal/mol, ΔE 18.5 ± 0.6 kcal/mol
phenol: C=CC(C)(C)C1C=CC=CC1=O, barrier 32.6 ± 0.5 kcal/mol, ΔE 0.0 ± 0.5 kcal/mol
methanethiol: C/C=C(/C)CSC, barrier 32.6 ± 0.5 kcal/mol, ΔE -21.6 ± 0.5 kcal/mol
phosphine: CC(C)=CCP, barrier 34.5 ± 2.0 kcal/mol, ΔE -23.1 ± 0.4 kcal/mol
methylamine: C/C=C(/C)CNC, barrier 39.1 ± 0.5 kcal/mol, ΔE -15.0 ± 0.5 kcal/mol
hydrogen fluoride: C=CC(C)(C)F, barrier 43.9 ± 0.5 kcal/mol, ΔE -13.2 ± 0.4 kcal/mol